Calculated reactions (gas phase, electronic energies; reactants and products apart; closed-shell steps only; machine-learned potential)

reactant: [SiH3][C:1]1(Cl)C=C[CH2:2]1
product: [SiH3]/[C:1](Cl)=C\C=[CH2:2]
bonds: broken C1–C2
barrier: 26.6 ± 0.5 kcal/mol
reaction energy: -11.3 ± 0.4 kcal/mol

reactant: C1=C[C:2]([SiH3:1])([Cl:3])C1
product: C1=C[CH:2]([SiH2:1][Cl:3])C1
bonds: broken Si1–H4, C2–Cl3; formed Si1–Cl3, C2–H4
barrier: 44.1 ± 0.4 kcal/mol
reaction energy: -37.3 ± 0.4 kcal/mol

reactant: [SiH3][C:1]1([Cl:2])C=C[CH2:3]1
product: [ClH:2].[SiH3][C:1]1=CC=[CH:3]1
bonds: broken C1–Cl2, C3–H4; formed Cl2–H4
barrier: 62.6 ± 0.4 kcal/mol
reaction energy: 50.3 ± 0.4 kcal/mol

reactant: C1=C[C:2]([SiH3:1])([Cl:3])C1
product: C1=C[C:2](=[SiH2:1])C1.[ClH:3]
bonds: broken Si1–H4, C2–Cl3; formed Cl3–H4
barrier: 64.8 ± 0.5 kcal/mol
reaction energy: 35.4 ± 0.4 kcal/mol

reactant: [SiH3][C:1]1([Cl:2])C=[CH:3][CH2:4]1
product: [SiH3][C:1]1([CH2:4][Cl:2])C=[CH:3]1
bonds: broken C1–Cl2, C3–C4; formed C1–C3, Cl2–C4
barrier: 71.9 ± 0.4 kcal/mol
reaction energy: 25.9 ± 0.4 kcal/mol

* * *

reactant: CO/[C:2](Br)=[CH:3]/F.N=CC(CO)[OH:1]
product: CO[C@:2](Br)([O:1][C@@H](C=N)CO)[CH2:3]F
bonds: broken O1–H4; formed O1–C2, H4–C3
barrier: 51.1 ± 0.8 kcal/mol
reaction energy: -25.1 ± 0.8 kcal/mol

reactant: CO/[C:2](Br)=[CH:3]/F.N=CC(O)C[OH:1]
product: CO[C@@H:2](Br)[C@H:3](F)[O:1]C[C@@H](O)C=N
bonds: broken O1–H4; formed O1–C3, H4–C2
barrier: 60.0 ± 0.8 kcal/mol
reaction energy: -28.2 ± 0.8 kcal/mol

* * *

reactant: C[C:1]1([SiH2:2]N)C[CH2:3]1
product: C/[C:1](C[CH3:3])=[SiH:2]\N
bonds: broken C1–C3, Si2–H4; formed C3–H4
barrier: 65.2 ± 2.0 kcal/mol
reaction energy: 15.5 ± 0.4 kcal/mol

reactant: N[SiH2][C:2]1([CH3:1])C[CH2:3]1
product: N[SiH2][C:2](C[CH3:3])=[CH2:1]
bonds: broken C1–H4, C2–C3; formed C3–H4
barrier: 74.2 ± 2.0 kcal/mol
reaction energy: -4.9 ± 0.4 kcal/mol

reactant: C[C:1]1([SiH2:2]N)C[CH2:3]1
product: C[C@H:1]1C[CH2:3][Si@H:2]1N
bonds: broken C1–C3, Si2–H4; formed C1–H4, Si2–C3
barrier: 75.1 ± 0.4 kcal/mol
reaction energy: -11.1 ± 0.4 kcal/mol

reactant: C[C:1]1([SiH2:2][NH2:3])CC1
product: C[CH:1]1CC1.[SiH2:2]=[NH:3]
bonds: broken C1–Si2, N3–H4; formed C1–H4
barrier: 77.0 ± 0.5 kcal/mol
reaction energy: 53.3 ± 0.4 kcal/mol

reactant: C[C:1]1([SiH2:2]N)C[CH2:3]1
product: C[C@H:1]1C[CH2:3][Si@@H:2]1N
bonds: broken C1–C3, Si2–H4; formed C1–H4, Si2–C3
barrier: 78.1 ± 0.5 kcal/mol
reaction energy: -11.7 ± 0.4 kcal/mol

* * *

reactant: CP1NO[CH:2]=[CH:1]1.C[CH2:4]C(CS)=[CH2:3]
product: CP1NO[CH2:2][CH:1]1[CH2:3]/C(CS)=[CH:4]\C
bonds: broken C4–H5; formed C1–C3, C2–H5
barrier: 37.8 ± 0.8 kcal/mol
reaction energy: -17.0 ± 0.8 kcal/mol

reactant: CP1NO[CH:2]=[CH:1]1.C[CH2:4]C(CS)=[CH2:3]
product: CP1NO[CH:2]([CH2:3]/C(CS)=[CH:4]\C)[CH2:1]1
bonds: broken C4–H5; formed C1–H5, C2–C3
barrier: 38.3 ± 0.8 kcal/mol
reaction energy: -21.6 ± 0.8 kcal/mol

reactant: C=C(CC)C[SH:3].CP1NO[CH:2]=[CH:1]1
product: C=C(CC)C[S:3][CH:1]1P(C)NO[CH2:2]1
bonds: broken S3–H4; formed C1–S3, C2–H4
barrier: 56.2 ± 0.9 kcal/mol
reaction energy: -16.7 ± 0.8 kcal/mol

reactant: CC[C:3](CS)=[CH2:2].CP1C=CO[NH:1]1
product: CC[CH:3](CS)[CH2:2][N:1]1OC=CP1C
bonds: broken N1–H4; formed N1–C2, H4–C3
barrier: 72.3 ± 0.9 kcal/mol
reaction energy: -18.9 ± 0.8 kcal/mol